Computed reactions, easiest found (electronic energies, gas phase; relative to separate molecules; ±0.8 kcal/mol)

product, reaction energy, barrier (kcal/mol)

From C=CC(=C)CBr.O=C1[BH2-][OH+]C1
C=CC(C)(CBr)OC1=C[OH+][BH2-]1	-3.1	40.6
C=C(CBr)C(C)OC1=C[OH+][BH2-]1	-3.0	42.1
C=C(CBr)CCOC1=C[OH+][BH2-]1	-1.4	47.2